Calculated relative energies of isomers, kJ/mol (gas phase, no zero-point energy; best shapes found; ±2 kJ/mol)

isomer,energy
C=C=C(C)C(=N)CC/N=C/C,0
C=NC(C)NC1=C(C)C(=C)C1,10
C=C=C(C)C(=C)NC(C)N=C,44

---

isomer,energy
CB(Cl)C1=CC1,0
CC=C=BCCl,139
ClCBC1=CC1,168

---

isomer,energy
NC(=O)SC=O,0
O=CNC(=O)S,5
O=C1NC(O)S1,32

---

isomer,energy
C[C@@]1(N)CNC[C@@H](Br)[C@@]1(C)N,0
C=NC[C@@H](Br)[C@@](C)(N)[C@H](C)N,85
C=NC[C-](Br)[C@@](C)([NH3+])[C@H](C)N,305

---

isomer,energy
CN1OCC(F)(F)N1C,0
C[N+](C)=NC(F)(F)C[O-],69
CN(C)N1OCC1(F)F,73

---

isomer,energy
C[C@@H]1CS[C@@H](O)O1,0
C[C@@H]1OCO[C@H]1S,51
CC1CSOCO1,78
C/C(=C\S)OCO,85
CC(C=S)OCO,92